Isomers, calculated energies in kcal/mol (gas phase, electronic energies; best shapes found; ±0.7 kcal/mol)

isomer,energy
CB(C)NC(C)C(F)(F)F,0
CB(C)NCCC(F)(F)F,2
CBNCC(C)C(F)(F)F,10
CCBNC(C)C(F)(F)F,12
C[BH-](C)/[NH+]=C(\C)C(F)(F)F,43
C[BH-](C)[NH+]1CC1C(F)(F)F,57
C[BH-](C)[NH+]1CC(F)C1(F)F,64

isomer,energy
C/C=C1/CC(=O)C(O)O1,0
COC(O)c1ccco1,5
C#CCC(=O)C(O)OC,33
C#C/C=C(/O)C(O)OC,39
CO[C@@H](O)[C@H]1C=C=CO1,76

isomer,energy
C[C@@]1(O)NSC[C@@H]1S,0
C[C@@]1(O)S[C@@H]1CSN,10
C/C(O)=C(\S)CSN,12
C/C(O)=C(\S)[CH-][SH+]N,56

isomer,energy
C/C=C(C)\C(C)=N\SSN,0
C/C=C\C1(C)NSSN1C,10
CC=C=C(C)N(C)SSN,22
C=C/[C-]=C(/C)[NH+](C)SSN,79

isomer,energy
N#CC(C=O)CO,0
N#C[C@@H]1CO[C@H]1O,11
N=C1OCC1C=O,12
O=CN=C=CCO,24

isomer,energy
C/C=C/C=C/Br,0
C=CC/C=C/Br,7
C=C[C@@H]1C[C@H]1Br,12

isomer,energy
C=C(N=C=O)N(N=O)OCl,0
C=C=NC(=O)ON(Cl)N=O,4
C=C=NC(=O)O/N=N/OCl,9
C#C/N=C(\O)O/N=N/OCl,31

isomer,energy
CC1COCC=C1C(=O)F,0
C=C[C@@H](C(=O)F)[C@@H](C)C=O,7
C=C(C)/C(=C\CO)C(=O)F,14
C[C@@H]1COC[C@@H](F)C1=C=O,21
C[C@@H]1COC[C@H]2OC(F)=C12,47

isomer,energy
C=C(Br)S(C)=O,0
CS(=O)/C=C\Br,3
[CH2-][S+](O)/C=C\Br,32
C[S+](O)/[C-]=C\Br,35

isomer,energy
C=C(CN)C(C)(N)C(C)C,0
CC(C)[C@@](C)(N)[C@@H]1C[C@@H]1N,5
CC(C)[C@@]1(C)N[C@]1(C)CN,7
CC(C)[C@@]1(C)N[C@@]1(C)CN,7
CC(C)[C@@](C)(N)[C@@]1(C)CN1,8